Isomers by computed energy, kJ/mol (gas phase, no zero-point energy; best shapes found; ±2 kJ/mol)

O=Cc1ccn[nH]1 < O=Cc1cc[nH]n1 < N=C=CC(=N)C=O < O=CC1C=CN=N1
0, 1, 115, 144